Calculated reactions (gas phase, electronic energies; closed-shell steps only; ±0.7 kcal/mol)

**CB1NC=C[C@]2(C)C[C@H]12**

| product | barrier (kcal/mol) |
|---|---|
| CB1N[C@H]2C=C(C)C[C@H]12 | 82 |
| CB1N=CC=C(C)C1C | 85 |